Isomers by computed energy, kcal/mol (gas phase, electronic energies; best shapes found; ±0.6 kcal/mol)

ClP1[C@@H]2C[C@H]3C[C@H](C[C@H]31)S2 < ClP1CC[C@@H]2C=CS[C@H]1C2 < ClP1CC[C@@H]2C=CC[C@H]1S2 < C=CP(Cl)C1CCC=CS1 < C=CCCC(=S)P(Cl)C=C < C=CP(Cl)/C=C\CCC=S
0.0, 8.3, 12.4, 32.4, 52.8, 54.5

O=CCSCC(=O)F < O=C(F)CS/C=C/O < OC1CSC=C(F)O1 < O=CCS/C=C(\O)F
0.0, 7.4, 11.4, 16.1

CC/C(C=N)=C(\C)O < CC[C@@H]1C(=O)C[C@@H]1N < C=C(O)/C(=C/N)CC < C=C(O)C1(CN)CC1 < CCC1=C(O)CC1N < CCC1(CN)CC1=O
0.0, 10.2, 10.4, 21.4, 22.0, 31.9

C[C@@H]1NCN[C@H]1C(=O)F < C=N[C@@H](C)[C@@H](N)C(=O)F < C/C=C(/NCN)C(=O)F < C=N[C@@H](C(=O)F)[C@H](C)N < C=CC(NCN)C(=O)F < CC1NCN/C1=C(/O)F < C/C=N\CN/C=C(\O)F < C=CNCN/C=C(/O)F
0.0, 7.8, 8.0, 10.8, 16.1, 23.6, 31.5, 39.2

N=C1[SiH2]CCOC1=S < N=C1[SiH2]CC(O)C1=S < OC1C[SiH2]C(=C=S)N1 < NC(=C=S)[SiH2]CC=O < O[C@@H]1C[SiH2][C@@]12NC2=S < O=CC[SiH2]C1=C(S)N1
0.0, 1.2, 4.6, 6.9, 31.9, 50.4

C/N=C1/CC(N)=CS1 < CNC1=CSC(=N)C1 < C/N=C1/C=C(N)C1S < C/N=C(/C)C1SC1=N < C/N=C1/C[C@@]2(N)S[C@@H]12 < C=NC1=CC(N)(S)C1 < C[N-]C1=CSC(=[NH2+])C1 < C/N=C1/CC(=[NH2+])C1[S-]
0.0, 1.6, 22.6, 24.7, 29.1, 34.3, 36.9, 49.2